Computed reactant, transition state and product (electronic energies, gas phase; ±0.8 kcal/mol)

O=CCC(=O)C(O)(C=O)SS → O=C1C=CO[C@@H](O)[C@]1(O)SS

Reactant (Å):
O 1.493 0.076 1.652
C 0.525 0.723 1.970
C -0.790 0.762 1.237
C -0.881 0.271 -0.189
O -1.715 0.730 -0.941
C 0.057 -0.788 -0.734
O -0.494 -1.423 -1.827
C 0.412 -1.897 0.252
O -0.346 -2.213 1.132
S 1.605 0.187 -1.191
S 1.084 0.836 -3.048
H 0.544 1.334 2.886
H -1.466 0.123 1.818
H -1.204 1.769 1.278
H -1.080 -0.775 -2.247
H 1.352 -2.431 0.053
H 0.530 2.006 -2.691

Transition state (Å), 29.4 kcal/mol above it:
O 1.359 -0.186 1.457
C 0.476 0.614 1.845
C -0.802 0.719 1.222
C -0.879 0.447 -0.223
O -1.703 0.902 -0.988
C 0.109 -0.609 -0.712
O -0.443 -1.372 -1.720
C 0.400 -1.540 0.460
O -0.563 -1.814 1.223
S 1.661 0.273 -1.242
S 1.121 0.853 -3.118
H 0.671 1.178 2.760
H -1.031 -0.638 1.427
H -1.498 1.447 1.614
H -1.063 -0.792 -2.186
H 1.241 -2.223 0.391
H 0.571 2.035 -2.798

Product (Å), at -12.2 kcal/mol:
O 1.070 -0.472 1.642
C 0.379 0.653 1.915
C -0.540 1.222 1.118
C -0.840 0.620 -0.164
O -1.737 0.949 -0.921
C 0.100 -0.500 -0.586
O -0.532 -1.356 -1.472
C 0.556 -1.308 0.626
O -0.522 -2.008 1.161
S 1.613 0.302 -1.301
S 0.889 0.968 -3.079
H 0.673 1.071 2.867
H -1.038 -2.335 0.415
H -1.063 2.110 1.432
H -1.192 -0.810 -1.929
H 1.381 -1.971 0.362
H 0.425 2.161 -2.674

Bond lengths, start to saddle to product (Å; atoms in order): C3–H13 1.10, 1.39, 3.66; O1–C8 2.65, 1.94, 1.41; O9–H13 2.68, 1.28, 0.96